Lowest calculated barriers found (electronic energies, gas phase; reactants and products apart; from a machine-learned potential)

C=CCOC(O)OC
  C=CCO.COC=O   barrier 40.3 ± 0.3 kcal/mol, reaction energy +0.4 ± 0.3 kcal/mol
  C=CCOC=O.CO   barrier 40.4 ± 0.3 kcal/mol, reaction energy +1.8 ± 0.3 kcal/mol  (loss of methanol)
  C=CC.COC(=O)O   barrier 49.3 ± 0.3 kcal/mol, reaction energy -20.2 ± 0.3 kcal/mol  (loss of propene)
  COC1OCCCO1   barrier 71.5 ± 0.3 kcal/mol, reaction energy -9.7 ± 0.3 kcal/mol
  C=CCOC.O=CO   barrier 74.8 ± 0.3 kcal/mol, reaction energy +0.7 ± 0.3 kcal/mol  (loss of formic acid)


CCOSC#N.O/C(Cl)=C(/F)Br
  CCOSC(=N)C(F)(Br)C(=O)Cl   barrier 14.4 ± 0.8 kcal/mol, reaction energy -32.7 ± 0.8 kcal/mol  (addition)
  CCOSC(=N)O/C(Cl)=C(/F)Br   barrier 37.2 ± 0.9 kcal/mol, reaction energy -8.9 ± 0.8 kcal/mol  (addition)


CCCC(F)(CO)C(=O)CN
  C=O.CCC/C(F)=C(\O)CN   barrier 45.6 ± 0.8 kcal/mol, reaction energy +31.6 ± 0.8 kcal/mol  (loss of formaldehyde)
  CCC[C@@](F)(C=O)[C@@H](O)CN   barrier 59.3 ± 0.8 kcal/mol, reaction energy +4.4 ± 0.8 kcal/mol
  CCC/C(=C\O)C(=O)CN.F   barrier 67.4 ± 0.8 kcal/mol, reaction energy +7.3 ± 0.8 kcal/mol  (loss of hydrogen fluoride)
  CCC[C@@](F)(CO)[C@@]1(O)CN1   barrier 71.3 ± 0.8 kcal/mol, reaction energy +21.1 ± 0.8 kcal/mol
  C=O.CCCC(F)C(=O)CN   barrier 105.2 ± 0.8 kcal/mol, reaction energy +22.2 ± 0.8 kcal/mol  (loss of formaldehyde)